Calculated reaction path (electronic energies, gas phase; machine-learned potential, ±1.3 kcal/mol)

S=C1CC12CCS2 → C=C([S-])C1=[S+]CC1 (ring opening)

13
reactant, positions in Å
S -2.29 -2.10 1.08
C -1.54 -0.76 0.66
C -1.60 0.69 0.37
C -0.29 -0.10 0.34
C 0.60 -0.31 -0.88
C 1.87 0.28 -0.24
S 1.13 0.18 1.44
H -2.01 1.00 -0.59
H -1.78 1.36 1.20
H 0.72 -1.38 -1.08
H 0.25 0.19 -1.78
H 2.77 -0.31 -0.35
H 2.05 1.31 -0.52

13
transition state, 13.5 kcal/mol above the reactant
S -2.06 -1.59 1.93
C -1.52 -0.68 0.68
C -1.92 0.56 0.12
C -0.17 -0.35 0.34
C 0.66 -0.18 -0.92
C 1.93 0.21 -0.15
S 1.16 -0.31 1.44
H -1.70 0.82 -0.90
H -2.55 1.23 0.70
H 0.77 -1.14 -1.41
H 0.31 0.55 -1.64
H 2.83 -0.35 -0.39
H 2.14 1.28 -0.15

13
product, 2.3 kcal/mol relative to the reactant
S -1.62 -0.84 2.37
C -1.42 -0.30 0.76
C -2.33 0.02 -0.22
C -0.05 -0.15 0.39
C 0.78 0.27 -0.79
C 2.10 0.07 -0.05
S 1.17 -0.48 1.48
H -2.00 0.34 -1.19
H -3.39 -0.05 -0.03
H 0.64 -0.38 -1.65
H 0.58 1.30 -1.10
H 2.74 -0.72 -0.44
H 2.68 0.97 0.13

Bond lengths, start to saddle to product (Å; atoms in order): C3–C4 1.53, 1.98, 2.37